Loss of formaldehyde, calculated (electronic energies, gas phase; products apart; closed-shell steps only; ±0.5 kcal/mol)

(barrier, reaction energy; kcal/mol)
CO[C@@H]1CCC[C@@]1(O)C=O → C=O.COC1CCC=C1O: 75, 30
CC(=O)CC(=O)/C=C\C(O)CCO → C=O.CC(=O)CC(=O)/C=C\C(C)O: 94, 20
C#CC(=O)/C=C/C(O)CO → C#CC(=O)/C=C/CO.C=O: 98, 23
CCC[C@@](C)(OC)[C@H](C)CO → C=O.CCCC(C)(CC)OC: 92, 17
C=CN(C#CF)OC → C=CN=C=CF.C=O: 24, -45
C=C(C#CCNO)OC → C=C=C=CCNO.C=O: 57, 22